Calculated reaction energies (gas phase, no zero-point energy; reactants and products apart; closed-shell steps only; ±1.8 kJ/mol)

reaction, reaction energy (kJ/mol)
CSCC(=N)N >> CSCC#N.N  53
CSCC(=N)N >> CS/C=C(\[NH-])[NH3+]  204
CSCC(=N)N >> CSC.N=C=N  101
N=C(N)CCN >> C=C(N)N.C=N  134
N=C(N)CCN >> NCC=C(N)N  37
N=C(N)CCN >> N.N#CCCN  40
N=C(N)CCN >> N.N=C=CCN  155
N=C(N)CCN >> C=C(N)NCN  53
N=C(N)CCN >> CCN.N=C=N  99
N=C(N)CCN >> C=N.CC(=N)N  94
C=C=C1CC1[SiH3] >> CC#CCC=[SiH2]  15
C=C=C1CC1[SiH3] >> C=C[C@]12C[C@H]1[SiH2]2  -35
C=C=C1CC1[SiH3] >> C1=C2CC2[SiH2]C1  -70
C=C=C1CC1[SiH3] >> [SiH3]C1CC#CC1  146
C=C=C1CC1[SiH3] >> C#CC1=CC1.[SiH4]  197
CP1=CC=1[SiH3].O=C(O)C1OS1 >> CP1[C@H]([SiH3])[C@H]1OC(=O)[C@@H]1OS1  -100
CP1=CC=1[SiH3].O=C(O)C1OS1 >> CP1C[C@]1([SiH3])OC(=O)[C@H]1OS1  -95